Calculated reactions, lowest barriers found (electronic energies, gas phase; products apart; closed-shell steps only; from a machine-learned potential, ±3 kJ/mol)

**CCC(C)(N)CB(O)CO**

| product | barrier (kJ/mol) | reaction energy (kJ/mol) |
|---|---|---|
| CB(O)CO.CCC(C)=N | 304 | 70 |
| CCC1(C)C=[B-](O)[NH2+]1.CO | 325 | 198 |
| C=C(CC)CB(O)CO.N | 334 | 81 |
| C.CC/C(N)=C\B(O)CO | 398 | 54 |
| C/C(N)=C\B(O)CO.CC | 425 | 83 |
| CC.CC(=N)CB(O)CO | 432 | 71 |